Computed reactions, easiest found (gas phase, no zero-point energy; reactants and products apart; closed-shell steps only; machine-learned potential)

reaction, barrier, reaction energy (eV)
C[C@H]1O[C@@H]2CO[C@@]1([SiH3])O2 >> C[C@@H]1[C]OC[C@H](O[SiH3])O1  2.12 ± 0.03  1.15 ± 0.03
C[C@H]1O[C@@H]2CO[C@@]1([SiH3])O2 >> C[C@H]1OC=CO[C@]1(O)[SiH3]  2.47 ± 0.03  0.15 ± 0.03
C[C@H]1O[C@@H]2CO[C@@]1([SiH3])O2 >> C=C[C@@]1([SiH3])OC[C@@H](O)O1  2.73 ± 0.03  0.34 ± 0.03
C[C@H]1O[C@@H]2CO[C@@]1([SiH3])O2 >> CC1=C([SiH3])OC(CO)O1  2.73 ± 0.03  0.02 ± 0.03
C[C@H]1O[C@@H]2CO[C@@]1([SiH3])O2 >> C[C@H]1O[C@@H]2CO[SiH2][C@H]1O2  2.95 ± 0.03  -1.58 ± 0.03
C[C@H]1O[C@@H]2CO[C@@]1([SiH3])O2 >> C[C@H]1O[C@@H]2CO[C@H]1[SiH2]O2  3.06 ± 0.03  -1.48 ± 0.03
C=N[C@@]1(C)O[C@H](C)[C@H](F)O1 >> C/N=C(/C)OC(F)C(C)=O  2.18 ± 0.03  0.12 ± 0.03
C=N[C@@]1(C)O[C@H](C)[C@H](F)O1 >> CC1=NCO[C@@H](F)[C@@H](C)O1  2.18 ± 0.03  0.04 ± 0.03
C=N[C@@]1(C)O[C@H](C)[C@H](F)O1 >> C/N=C(/C)OC(C)C(=O)F  2.53 ± 0.03  -0.29 ± 0.03
C=N[C@@]1(C)O[C@H](C)[C@H](F)O1 >> C=NC(=C)O[C@H](C)[C@@H](O)F  2.87 ± 0.03  0.70 ± 0.03
C=N[C@@]1(C)O[C@H](C)[C@H](F)O1 >> C=C[C@H](F)O[C@](C)(O)N=C  3.27 ± 0.03  0.67 ± 0.03
C=N[C@@]1(C)O[C@H](C)[C@H](F)O1 >> C[C@H]1O[C@@](C)(O)N=C[C@H]1F  4.55 ± 0.09  -0.10 ± 0.03
COC(=O)CNC(=O)CN[N+](=O)[O-] >> COC(=O)CNC(=O)C/N=[N+](\[O-])O  1.80 ± 0.04  0.36 ± 0.04
COC(=O)CNC(=O)CN[N+](=O)[O-] >> COC(=O)CNC(=O)C=N.O=NO  2.16 ± 0.04  0.11 ± 0.04
COC(=O)CNC(=O)CN[N+](=O)[O-] >> COC(=O)CNC(=O)CO[N+](=N)[O-]  3.15 ± 0.04  0.69 ± 0.04
COC(=O)CNC(=O)CN[N+](=O)[O-] >> C=N.COC(=O)CNC(=O)ON=O  3.29 ± 0.04  0.37 ± 0.04
CNC(=O)CSC >> C/N=C(/O)CSC  2.06 ± 0.02  0.68 ± 0.02
CNC(=O)CSC >> C=C(O)NC.C=S  2.45 ± 0.02  2.20 ± 0.02
CNC(=O)CSC >> CN/C(O)=C\SC  2.67 ± 0.02  0.98 ± 0.02
CNC(=O)CSC >> COC(=N)CSC  3.32 ± 0.02  0.75 ± 0.02
CNC(=O)CSC >> CN(C)C(=O)CS  3.58 ± 0.02  0.36 ± 0.02
CNC(=O)CSC >> CN=C=O.CSC  3.75 ± 0.02  0.86 ± 0.02
C/C=C1/C/C1=C(\O)CBr >> C=C(O)C1=C(C(C)Br)C1  1.58 ± 0.03  0.09 ± 0.03
C/C=C1/C/C1=C(\O)CBr >> CC=C=C(C)C(=O)CBr  2.04 ± 0.03  -1.10 ± 0.03
C/C=C1/C/C1=C(\O)CBr >> C/C=C1/CC1=C=O.CBr  4.11 ± 0.03  0.79 ± 0.03
C=C1C(=C)P1S.N[C@]12C[C@H]1ON2 >> C=C1[C@H](CN[C@]23C[C@H]2ON3)P1S  1.68 ± 0.04  -1.09 ± 0.04
C=C(C#N)CCl.C[SiH2]C1CO1 >> CC(=C=N[Si@H](C)[C@@H]1CO1)CCl  1.90 ± 0.03  -1.14 ± 0.03
C=C(C#N)CCl.C[SiH2]C1CO1 >> C=C(/C=N/[Si@H](C)[C@@H]1CO1)CCl  2.11 ± 0.03  -1.23 ± 0.03
C=C(C#N)CCl.C[SiH2]C1CO1 >> C[Si@H](CC(=C=N)CCl)[C@H]1CO1  2.44 ± 0.03  -0.37 ± 0.03
C=C(C#N)CCl.C[SiH2]C1CO1 >> C[Si@H](CC(=C=N)CCl)[C@@H]1CO1  2.58 ± 0.03  -0.36 ± 0.03
C=C(C#N)CCl.C[SiH2]C1CO1 >> C[SiH2][C@H]1O[C@@H]1CC(=C=N)CCl  3.37 ± 0.03  -0.17 ± 0.03
C=C(C#N)CCl.C[SiH2]C1CO1 >> N=C=C(CCl)CC[SiH2]C1CO1  3.43 ± 0.03  0.12 ± 0.03
CC(C)CNC(=O)CC(=O)N=[N+]=[N-] >> CC(C)CNC(=O)CN=C=O.N#N  1.36 ± 0.04  -2.27 ± 0.04